Computed reactions, easiest found (gas phase, electronic energies; relative to separate molecules; ±0.8 kcal/mol)

Start: Brc1ccco1.C1=CCC=C1

| product | barrier (kcal/mol) | reaction energy (kcal/mol) | kind |
|---|---|---|---|
| Br[C@@]12C=C[C@@H](O1)[C@@H]1C=CC[C@@H]12 | 20 | -14 | [4+2] cycloaddition |
| BrC1=C[C@@H]2[C@H](O1)[C@H]1C=C[C@@H]2C1 | 24 | -17 | [4+2] cycloaddition |
| BrC1=CCC(C2C=CC=C2)O1 | 37 | -11 | addition |
| BrC1(C2C=CC=C2)CC=CO1 | 41 | -16 | addition |
| Brc1occc1C1C=CCC1 | 45 | -22 | addition |
| BrC1(C2=CCC=C2)C=CCO1 | 52 | -15 | addition |